Calculated reactions, lowest barriers found (gas phase, electronic energies; closed-shell steps only; from a machine-learned potential, ±0.03 eV)

CON1SCC(N=O)SS1

| product | barrier (eV) | reaction energy (eV) | kind |
|---|---|---|---|
| CON1SC/C(=N\O)SS1 | 2.83 | -0.61 | [1,3] hydrogen shift |